Isomers, calculated energies in kcal/mol (gas phase, electronic energies; best shapes found; from a machine-learned potential, ±0.6 kcal/mol)

CC1(O)SSCC1=O < CC(=O)C(=O)CSS < CC1(O)SSC=C1O < C=C(O)C(=O)CSS < C[C@]12O[C@@]1(O)CSS2 < CC(O)(S)C(=O)C=S
0.0, 6.6, 10.0, 12.9, 18.0, 23.9

C=C(C=O)C/N=N/S < C=N/[N+]([S-])=C/C(=C)O < C=NN(S)C1OC1=C
0.0, 3.5, 33.0

CCC1=C(C)SC1C < C/C=C(\CC)C(C)=S < C=C=C(CC)C(C)S
0.0, 1.2, 17.9

O=[N+]([O-])c1cccc(Cl)c1 < O=NOc1cccc(Cl)c1 < [O-][N+]1=C2C=CC=C(Cl)C2O1
0.0, 0.9, 55.0